Calculated reaction energies (electronic energies, gas phase; products apart; closed-shell steps only; from a machine-learned potential, ±0.7 kcal/mol)

C=C(ON)C(C)CCCC
* C=C=C(C)CCCC.NO, ΔE +30.6 kcal/mol
* C=C.C=C(ON)C(C)CC, ΔE +25.4 kcal/mol